Isomers, calculated energies in kcal/mol (gas phase, no zero-point energy; best shapes found; ±0.6 kcal/mol)

isomer,energy
CC/C(F)=C(\F)C(C)=N,0.0
C=C(N)/C(F)=C(\F)CC,4.6
CCC1(F)CC(N)=C1F,5.6
C=C([NH3+])[C-](F)/C(F)=C\C,59.6

---

isomer,energy
CN(C)CON=O,0.0
CN(C)C[N+](=O)[O-],0.1
C[N+](C)=CN([O-])O,14.3
C=[N+](C)CN([O-])O,44.4

---

isomer,energy
CC[C@]1(S)C[C@H](C)C(=O)[C@@H]1C,0.0
CC[C@]1(S)C[C@H](C)C(O)=C1C,7.7
CCC(=S)/C(C)=C(/O)C(C)C,22.4
C=C=C(O)[C@@H](C)C[C@@H](S)CC,45.2

---

isomer,energy
NCC(Br)([SiH2]O)C(=O)Cl,0.0
NCO/C(Cl)=C(\Br)[SiH2]O,22.0
O[SiH2][C@H](Br)[C@]1(Cl)NCO1,24.8